Calculated reactions (gas phase, electronic energies; relative to separate molecules; closed-shell steps only)

product, barrier (kJ/mol)

# C=C1N=COCC1(C)C
C=C(C)C.C=C=NC=O	277 ± 3  (retro-[4+2] cycloaddition)
CC1(C)[C@H]2OC=N[C@]21C	375 ± 9


# CC1=CC(N)(O)CCC1
CC1=CC(=O)CCC1.N	172 ± 3  (loss of ammonia)
CC1=CC(=N)CCC1.O	201 ± 3  (loss of water)
CC1=CC(O)=CCC1.N	309 ± 3  (loss of ammonia)
C[C@H]1CCC[C@]2(O)N[C@H]12	378 ± 3


# C[C@]1(F)O[Si@]1(F)S
CC(=O)[Si](F)(F)S	113 ± 2
C[C@]1(F)[OH+][Si@]1(F)[S-]	143 ± 2  ([1,3] hydrogen shift)
C=C(F)[Si](O)(F)S	151 ± 2


# C#C[C@H](OC=N)[C@H](N)CC
CCC(N)C=C=CNC=O	153 ± 3  ([3,3] sigmatropic shift)
C=C=COC=N.CCC=N	210 ± 3
C=C=CC(N)CC.N=C=O	217 ± 3  (loss of isocyanic acid)
C#C/C=C(\N)CC.N=CO	283 ± 3
C=C1N[C@H](CC)[C@H]1OC=N	307 ± 3
CC[C@H]1NC=C[C@@H]1OC=N	349 ± 9


# C=CCS/C(CC)=N/O
C=CCN(O)C(=S)CC	261 ± 3  ([3,3] sigmatropic shift)
C.C=CCSC(=C)N=O	346 ± 3  (loss of methane)


# COCO/C(Cc1ccccc1)=[S+]\C
C=[O+]CC1C=CCC(CC(=O)SC)=C1	371 ± 4


# O=C1OC(O)=NC1=S.P[C@]12CC[C@H]1C2
O=C/C(=N\C(=O)O)SP[C@]12CC[C@H]1C2	158 ± 4


# C=C(/C(C)=N/C(C)N)C(N)N
C=C=C(C)NC(C)N.N=CN	216 ± 3
C=[C-][C@H](N)[NH2+]/C(C)=N/[C@@H](C)N	304 ± 3  ([1,3] shift of a group)
C.C=C(/C(C)=N/C=N)C(N)N	453 ± 3  (loss of methane)


# C=C(CN)CONC
C=C(CN)CO.C=N	248 ± 2
C=C(C=O)CN.CN	278 ± 2  (loss of methylamine)
CNOCC1(C)CN1	327 ± 2


# S=C=NC1=C=C[SiH2]CC1
S=C/N=C1/C2=C[SiH2]CC21	266 ± 3
C1=C=C[SiH2]CC=1.N#CS	270 ± 3
C=C[SiH2]C=C=CN=C=S	278 ± 3
S=C1N=C2C=C[SiH2]C1C2	492 ± 3


# C=C=C(C)CC1CN1
C=C=C(C)C/C=[NH+]/[CH2-]	206 ± 2  (ring opening)
C=C=C(C)CCC=N	261 ± 9
C=C=C(C)/C=C/CN	292 ± 2
C1=NC1.C=C=C(C)C	441 ± 2


# C=CCSC1CN1C
C=CCN(C)CC=S	189 ± 2
C=CCS/C=[N+](\[CH2-])C	201 ± 2  (ring opening)
C=CCSC/C=N/C	240 ± 9
C=CCSCCN=C	244 ± 2
C=CCCN(C)C=S	257 ± 3
C=CCSC(C)N=C	291 ± 9